Easiest reactions found, calculated (gas phase, no zero-point energy; products apart; closed-shell steps only; from a machine-learned potential, ±0.6 kcal/mol)

reaction, barrier, reaction energy (kcal/mol)
C=C=NC(=S)C(C)=C=O>>CC(=C=S)C(=O)CC#N,19.1,-22.8
C=C=NC(=S)C(C)=C=O>>C#C/N=C(\S)C(C)=C=O,31.9,+13.2
C=C=NC(=S)C(C)=C=O>>C=C(N=C=S)OC#CC,48.4,+22.3
C=C=NC(=S)C(C)=C=O>>C=C=NC1=C(C=O)CS1,70.1,+7.9
C=C=NC(=S)C(C)=C=O>>C#CN1C(=O)C(C)C1=S,75.5,+3.4
O=C1N2CP12>>C1N=P1.[C-]#[O+],22.8,+2.7
O=C1N2CP12>>C=PN=C=O,34.0,-42.5
C[SiH](C)C/N=C\CN>>C=N/C=C/N.C[SiH2]C,56.9,+22.4
C[SiH](C)C/N=C\CN>>C=NCCN.C=[SiH]C,63.1,+51.2
C[SiH](C)C/N=C\CN>>C[Si]1(C)CN1CCN,63.4,+3.1
C[SiH](C)C/N=C\CN>>C[SiH](C)CNC1CN1,72.5,+15.1
C[SiH](C)C/N=C\CN>>C[SiH](C)CN[C]CN,81.2,+31.3
CC1=C2[C]NSC12>>CC(=C=C=N)C=S,2.9,-40.5